Computed reactions, easiest found (electronic energies, gas phase; products apart)

{"reactant": "PCC[C@@]1(Br)[C@H]2CC[C@@H]1[SiH2]C2", "reactions_kcal_mol": [{"product": "Br.PC/C=C1/[C@H]2CC[C@@H]1[SiH2]C2", "reaction_energy": 21.0, "barrier": 44.8, "error": 0.8, "type": "loss of hydrogen bromide"}, {"product": "C=P.C[C@@]1(Br)[C@H]2CC[C@@H]1[SiH2]C2", "reaction_energy": 24.2, "barrier": 89.7, "error": 2.1}, {"product": "PCC[C@H](Br)[C@@H]1CCC=C[SiH2]1", "reaction_energy": 10.0, "barrier": 105.8, "error": 0.8}, {"product": "[SiH2]=C[C@@H]1CCC[C@@]1(Br)CCP", "reaction_energy": 35.6, "barrier": 109.1, "error": 0.8}, {"product": "CC[C@@H]1[SiH2]C=C[C@]1(Br)CCP", "reaction_energy": 10.6, "barrier": 110.5, "error": 0.8}]}